Calculated relative energies of isomers, kcal/mol (gas phase, electronic energies; best shapes found; ±0.6 kcal/mol)

CC1CO[SiH2]C1=C=O < CC1=C([SiH3])C(=O)OC1 < CC(C=O)C([SiH3])=C=O < CC1COC(=O)C1=[SiH2] < C/C(=C\O)C([SiH3])=C=O < CC(C#CO[SiH3])C=O
0, 12, 35, 36, 40, 51

C=C(C#CCC)/N=C/C < C=CC#CC(C)/N=C/C < CC=C=C=C(C)/N=C/C < CC1=N[C@H](C)[C@H](C)C#C1
0, 5, 8, 21

CO/C(C=N)=C(/C)N < C=C(N)/C(=C/N)OC < COC1=C(N)CC1N < COC(=C=N)C(C)N
0, 4, 16, 22

C=CC(=C)C#N < C=C1CC1C#N < N#C[C@@]12C[C@@H]1C2 < N=C=C1C=CC1 < N=C1[C@@]23C[C@@]12C3
0, 21, 26, 39, 67

OC1=C(F)CCC1 < CC(=O)C1(F)CC1 < O=CC1(F)CCC1 < C[C@H]1C[C@]1(F)C=O < CCCC(F)=C=O
0, 9, 11, 15, 23

C=C(C=O)COC=O < C=COCC(=O)C=O < O=C[C@]12CO[C@H](C1)O2 < O=CC1(CO)C=CO1
0, 24, 32, 35

C=CC(Br)SSC < CSC(Br)CC=S < CSS[C@H]1C[C@@H]1Br
0, 4, 6

C=N[C@H]1[C@@H](OC)OO[C@@]1(C)O < C=N[C@H](C(C)=O)[C@@H](OC)OO < C=[NH+][C@H](C(=C)[O-])[C@@H](OC)OO
0, 6, 38

CN1CCCCC1C#N < CN1CCCCC1=C=N < C/N=C/CCCC=C=N < C=NCCCCC=C=N < CN1CCC[C@H]2C(=N)[C@@H]21
0, 28, 37, 41, 68

O=C/C(S)=N/Cl < SC1=NOC1Cl < SC1=CON1Cl
0, 33, 66